Computed reactions, easiest found (electronic energies, gas phase; products apart, ions in contact; closed-shell steps only; from a machine-learned potential)

CC(=O)C(=C=O)C(=O)O
1. CC(O)=C=C=O.O=C=O; barrier 22 ± 1 kcal/mol   ΔE = +17 ± 1 kcal/mol  (loss of carbon dioxide)
2. C=C=O.O=C=C=C(O)O; barrier 61 ± 1 kcal/mol   ΔE = +62 ± 1 kcal/mol  (loss of ketene)
3. CC(=O)C#CO.O=C=O; barrier 62 ± 1 kcal/mol   ΔE = +35 ± 1 kcal/mol  (loss of carbon dioxide)
4. O=C/C(C(=O)O)=C1\CO1; barrier 71 ± 1 kcal/mol   ΔE = +41 ± 1 kcal/mol
5. C=C(O)C(=C=O)C(=O)O; barrier 72 ± 1 kcal/mol   ΔE = +16 ± 1 kcal/mol  ([1,3] hydrogen shift)


C[C@@]1([C@](F)(Br)CCN)CO1
1. Br.CC1(/C(F)=C/CN)CO1; barrier 53 ± 1 kcal/mol   ΔE = +20 ± 1 kcal/mol  (loss of hydrogen bromide)
2. C[C@]1(O)CNCC[C@@]1(F)Br; barrier 53 ± 1 kcal/mol   ΔE = -32 ± 1 kcal/mol
3. CC1(/C(F)=C/C[NH3+])CO1.[Br-]; barrier 60 ± 1 kcal/mol   ΔE = +7 ± 1 kcal/mol  (loss of bromide)
4. CC1(/C(Br)=C/CN)CO1.F; barrier 66 ± 1 kcal/mol   ΔE = +14 ± 1 kcal/mol  (loss of hydrogen fluoride)
5. C[C@@]1(F)CO[C@]1(Br)CCN; barrier 69 ± 1 kcal/mol   ΔE = -6 ± 1 kcal/mol
6. CC1(C)O[C@H](N)C[C@@]1(F)Br; barrier 73 ± 1 kcal/mol   ΔE = -31 ± 1 kcal/mol


CCC#CN(C)CN
1. C=N.CCC=C=NC; barrier 41 ± 1 kcal/mol   ΔE = +9 ± 1 kcal/mol
2. CCC(=C=NC)CN; barrier 57 ± 1 kcal/mol   ΔE = -14 ± 1 kcal/mol  ([1,3] shift of a group)
3. C=N.CCC#CNC; barrier 62 ± 1 kcal/mol   ΔE = +22 ± 1 kcal/mol


C/C=C(\C)C(C)(N)S
1. C/C=C(\C)C(C)([NH3+])[S-]; barrier 30 ± 1 kcal/mol   ΔE = +20 ± 1 kcal/mol  ([1,3] hydrogen shift)
2. C.C/C=C(\C)C(N)=S; barrier 83 ± 2 kcal/mol   ΔE = -2 ± 1 kcal/mol  (loss of methane)


CC[C@@]1(C)ON[C@@]1(S)Cl
1. CCC1(C)ONC1=S.Cl; barrier 25 ± 1 kcal/mol   ΔE = +2 ± 1 kcal/mol  (loss of hydrogen chloride)
2. CC[C@@]1(C)O[NH2+][C@@]1([S-])Cl; barrier 30 ± 1 kcal/mol   ΔE = +15 ± 1 kcal/mol  ([1,3] hydrogen shift)
3. CCC(C)(O[NH-])C(=[SH+])Cl; barrier 50 ± 2 kcal/mol   ΔE = +45 ± 2 kcal/mol  (ring opening)
4. CCC1(C)ON=C1Cl.S; barrier 53 ± 1 kcal/mol   ΔE = +9 ± 1 kcal/mol  (loss of hydrogen sulfide)


C=CC(C)(CN)C(=C)C
1. C#CC.C/C=C(/C)CN; barrier 71 ± 1 kcal/mol   ΔE = +33 ± 1 kcal/mol
2. C=C(C)[C@@]1(C)CN[C@@H]1C; barrier 72 ± 1 kcal/mol   ΔE = +3 ± 1 kcal/mol
3. C=CC1(C)CNC1(C)C; barrier 72 ± 1 kcal/mol   ΔE = +3 ± 1 kcal/mol
4. C=C(C)C1(C)CCNC1; barrier 100 ± 1 kcal/mol   ΔE = -11 ± 1 kcal/mol


CSN1CC2[BH2-][S+]2C1C(C)N
1. CS/[N+](=C\[C@@H](C)N)C[C@@H]1[BH2-]S1; barrier 33 ± 1 kcal/mol   ΔE = +27 ± 1 kcal/mol  (ring opening)
2. CSN1CCBS[C@@H]1[C@H](C)N; barrier 45 ± 1 kcal/mol   ΔE = -25 ± 1 kcal/mol
3. C=CC1N(SC)CC2[BH2-][S+]21.N; barrier 75 ± 1 kcal/mol   ΔE = +18 ± 1 kcal/mol  (loss of ammonia)


C[C@@H]1CN[C@@]1(N)CN
1. CC(CN)C(=N)CN; barrier 54 ± 1 kcal/mol   ΔE = -9 ± 1 kcal/mol
2. CC1CN=C1CN.N; barrier 63 ± 1 kcal/mol   ΔE = +14 ± 1 kcal/mol  (loss of ammonia)
3. CC1CNC1=N.[CH2-][NH3+]; barrier 70 ± 1 kcal/mol   ΔE = +78 ± 1 kcal/mol